Calculated reactions (gas phase, no zero-point energy; from a machine-learned potential, ±0.6 kcal/mol)

CN(C[OH:1])C[C:2](=O)[F:3] → CN1C[O:1][C:2](=O)C1.[FH:3] (loss of hydrogen fluoride): broken O1–H4, C2–F3; formed O1–C2, F3–H4; barrier 36 kcal/mol

CN(C[OH:1])C[C:2](F)=[O:3] → CN1C[O:1][C:2](F)([OH:3])C1 (rearrangement): broken O1–H4; formed O1–C2, O3–H4; barrier 44 kcal/mol

C[N:1](CC(=O)F)[CH2:2][OH:3] → C[NH:1]CC(=O)F.[CH2:2]=[O:3] (loss of formaldehyde): broken N1–C2, O3–H4; formed N1–H4; barrier 45 kcal/mol

CN(CO)[CH2:1][C:2](=O)[F:3] → CN(CO)[CH:1]=[C:2]=O.[FH:3] (loss of hydrogen fluoride): broken C1–H4, C2–F3; formed F3–H4; barrier 68 kcal/mol

CN(CO)[CH2:1]C(F)=[O:2] → CN(CO)/[CH:1]=C(\F)[OH:2] ([1,3] hydrogen shift): broken C1–H3; formed O2–H3; barrier 80 kcal/mol